Computed reactions, easiest found (gas phase, no zero-point energy; products apart; closed-shell steps only; from a machine-learned potential)

reaction, barrier, reaction energy (kcal/mol)
CC(=O)Nc1cc(-c2ccc(F)cc2)[nH]n1 >> C.O=C=Nc1cc(-c2ccc(F)cc2)[nH]n1  86.8 ± 1.1  17.1 ± 1.1
CC(=O)Nc1cc(-c2ccc(F)cc2)[nH]n1 >> C/C([O-])=N\C1=N[NH+]=C(c2ccc(F)cc2)C1  91.4 ± 1.1  41.8 ± 1.1
CS(=O)(=O)c1cc[nH]n1 >> CS(=O)(=O)C1=CCN=N1  56.0 ± 0.7  28.5 ± 0.6
CS(=O)(=O)c1cc[nH]n1 >> C=S(=O)(O)c1cc[nH]n1  63.7 ± 0.6  47.2 ± 0.6
CS(=O)(=O)c1cc[nH]n1 >> CS(=O)(=O)[n+]1[c-]cc[nH]1  80.4 ± 0.6  49.0 ± 0.6
CS(=O)(=O)c1cc[nH]n1 >> CS(=O)(=O)c1ccn[nH]1  85.9 ± 0.6  -0.2 ± 0.6
COc1cc(OC(C)=O)n[nH]1 >> C=C=O.COc1cc(=O)[nH][nH]1  48.5 ± 0.8  34.6 ± 0.8
COc1cc(OC(C)=O)n[nH]1 >> C=C(O)Oc1cc(OC)[nH]n1  75.4 ± 0.8  24.0 ± 0.8
ClCc1ccn[nH]1 >> ClCc1cc[nH]n1  50.0 ± 0.5  -1.1 ± 0.5
ClCc1ccn[nH]1 >> ClCC1C=CN=N1  55.1 ± 0.5  27.7 ± 0.5
ClCc1ccn[nH]1 >> N=C=CC(=N)CCl  89.8 ± 0.5  23.8 ± 0.5
CP(C)c1cc(-c2ccncc2)n[nH]1 >> C=PC.c1cc(-c2cc[nH]n2)ccn1  94.2 ± 1.0  33.1 ± 1.0
CSc1cc(C)[nH]n1 >> CSc1cc(C)n[nH]1  49.2 ± 0.6  1.6 ± 0.6
CSc1cc(C)[nH]n1 >> C/C([NH-])=C/C1=N[S+]1C  69.7 ± 0.6  56.9 ± 0.6
CCc1cc(N)[nH]n1 >> CCc1cc(N)n[nH]1  45.9 ± 0.6  -2.1 ± 0.6
CCc1cc(N)[nH]n1 >> CCC1=CC(N)N=N1  55.2 ± 0.6  27.9 ± 0.6
CCc1cc(N)[nH]n1 >> CCc1cc([NH3+])n[n-]1  56.8 ± 0.6  40.7 ± 0.6
CCc1cc(N)[nH]n1 >> CCC1=N[NH2+]C([NH-])=C1  73.3 ± 0.6  38.7 ± 0.6
CCc1cc(N)[nH]n1 >> CCC1=NNC(=N)C1  79.7 ± 0.6  11.9 ± 0.6
O=C(O)Cc1ccn[nH]1 >> O=C(O)Cc1cc[nH]n1  52.0 ± 0.6  0.8 ± 0.6
O=C(O)Cc1ccn[nH]1 >> OC(O)=Cc1ccn[nH]1  73.4 ± 0.6  21.1 ± 0.6
O=C(O)Cc1ccn[nH]1 >> O.O=C=Cc1ccn[nH]1  76.3 ± 0.6  37.9 ± 0.6
O=C(O)Cc1ccn[nH]1 >> Cc1ccn[nH]1.O=C=O  77.6 ± 0.7  -5.3 ± 0.6
O=C(O)Cc1ccn[nH]1 >> O=C(O)Cc1c[c-][nH+][nH]1  83.2 ± 0.6  48.3 ± 0.6
O=C(O)Cc1ccn[nH]1 >> N=C=CC(=N)CC(=O)O  91.9 ± 0.6  25.1 ± 0.6